Calculated reactions, lowest barriers found (electronic energies, gas phase; reactants and products apart; closed-shell steps only; from a machine-learned potential)

C/C([O-])=C\C(=O)CC#N
1. C/C([O-])=C\C(O)=C/C#N; ΔE = 13.0 ± 0.6 kcal/mol   Ea = 41.9 ± 0.6 kcal/mol  ([1,3] hydrogen shift)
2. CC([O-])(C=C=O)CC#N; ΔE = 38.1 ± 0.6 kcal/mol   Ea = 54.4 ± 0.6 kcal/mol  ([1,3] shift of a group)
3. CC(=O)C1N=[C-]CC1=O; ΔE = 57.8 ± 0.8 kcal/mol   Ea = 60.8 ± 0.7 kcal/mol  (ring closure (ring of 5))
4. CC(O)=C=C([O-])CC#N; ΔE = 40.9 ± 0.6 kcal/mol   Ea = 65.3 ± 0.6 kcal/mol  ([1,3] hydrogen shift)


C=C(C)C(=C)C(C)CCO
1. CC1=C(C(C)CCO)CC1; ΔE = 7.5 ± 0.4 kcal/mol   Ea = 45.3 ± 0.4 kcal/mol  (ring closure (ring of 4))
2. C=C(C)[C@H]1COCC[C@H]1C; ΔE = -9.3 ± 0.4 kcal/mol   Ea = 68.5 ± 0.4 kcal/mol
3. C=C1[C@H](C)C[C@H](O)C1(C)C; ΔE = -17.9 ± 0.4 kcal/mol   Ea = 71.0 ± 2.0 kcal/mol
4. CC(C)=C1C[C@H](O)C[C@H]1C; ΔE = -18.7 ± 0.4 kcal/mol   Ea = 71.5 ± 2.0 kcal/mol
5. C=C(C)C(=C)C(C)C.C=O; ΔE = 20.7 ± 0.4 kcal/mol   Ea = 96.3 ± 0.4 kcal/mol  (loss of formaldehyde)


CCC/C(=C/CF)C(C)C
1. C=C.C=C(CCF)C(C)C; ΔE = 24.5 ± 0.7 kcal/mol   Ea = 58.9 ± 0.7 kcal/mol  (loss of ethylene)
2. C=C=C(CCC)C(C)C.F; ΔE = 19.8 ± 0.7 kcal/mol   Ea = 72.6 ± 0.7 kcal/mol  (loss of hydrogen fluoride)


CC(N)C/C=C(\F)C(C)C
1. C=CC/C=C(\F)C(C)C.N; ΔE = 18.1 ± 0.7 kcal/mol   Ea = 74.9 ± 0.7 kcal/mol  (loss of ammonia)
2. CC(C)=C=CCC(C)N.F; ΔE = 25.6 ± 0.7 kcal/mol   Ea = 76.2 ± 0.7 kcal/mol  (loss of hydrogen fluoride)
3. CC(C)[C@H](F)[C@H]1C[C@@H](C)N1; ΔE = 8.7 ± 0.7 kcal/mol   Ea = 79.6 ± 0.7 kcal/mol
4. C/C=C(\F)C(C)C.CC=N; ΔE = 18.4 ± 0.7 kcal/mol   Ea = 99.6 ± 0.7 kcal/mol
5. CC(C)[C@]1(F)CC[C@H](N)C1; ΔE = -15.9 ± 0.7 kcal/mol   Ea = 104.8 ± 0.7 kcal/mol
6. C.CC(C)/C(F)=C/C=C/N; ΔE = 13.7 ± 0.7 kcal/mol   Ea = 108.3 ± 0.7 kcal/mol  (loss of methane)


C=C1CCC=N1.[C-]#[N+]CNC=O
1. C=C1CCC=N1.C=NC=O.[C-]#[NH+]; ΔE = 30.5 ± 0.8 kcal/mol   Ea = 36.1 ± 0.8 kcal/mol
2. O=CN/C=N/[C]CC1=NCCC1; ΔE = 3.8 ± 0.8 kcal/mol   Ea = 56.2 ± 2.2 kcal/mol  (addition)
3. C=C1CCC=N1.O=CN1C=NC1; ΔE = 9.8 ± 0.8 kcal/mol   Ea = 56.2 ± 0.8 kcal/mol


C1N[C@H]2S[C@@H]12.CCC(O)=C=S
1. CCC(O)([C-]=S)[NH+]1CC2SC21; ΔE = 22.7 ± 0.8 kcal/mol   Ea = 28.4 ± 0.8 kcal/mol  (addition)